Lowest calculated barriers found (gas phase, electronic energies; relative to separate molecules; closed-shell steps only; from a machine-learned potential, ±3 kJ/mol)

Reactant: CP(C)C.O=C=CCC(=O)O
Product: CP(C)CC1(O)CCC(=O)O1
Reaction energy: -138 kJ/mol
Barrier: 248 kJ/mol

* * *

Reactant: CP(C)C.CS(=O)C=C=O
Product: CP(C)C/C([O-])=C/[S+](C)O
Reaction energy: -71 kJ/mol
Barrier: 200 kJ/mol

Reactant: CP(C)C.CS(=O)C=C=O
Product: CP(C)C/C([O-])=C\[S+](C)O
Reaction energy: -60 kJ/mol
Barrier: 201 kJ/mol